Isomers by computed energy, kJ/mol (gas phase, electronic energies; best shapes found; ±1.8 kJ/mol)

CC1C=NNC1 < CC(C)=CN=N < C=C(C)/C=N\N < CC1(C)C=NN1
0, 55, 56, 94